Lowest calculated barriers found (gas phase, no zero-point energy; relative to separate molecules; ±0.8 kcal/mol)

CC/C(N)=C\N.CC1=NOCO1
* CC[C@@](N)(C=N)[C@]1(C)NOCO1, barrier 31.1 kcal/mol   ΔE -9.9 kcal/mol  (addition)
* CC/C(N)=C\N/C(C)=N\OCO, barrier 41.8 kcal/mol   ΔE -14.3 kcal/mol
* CC/C(N)=C\NC1(C)NOCO1, barrier 43.1 kcal/mol   ΔE -7.5 kcal/mol  (addition)
* C/C=C(\N)[C@@H](N)N1OCO[C@@H]1C, barrier 44.9 kcal/mol   ΔE -8.4 kcal/mol  (addition)
* CC[C@@](N)(C=N)N1OCO[C@H]1C, barrier 44.9 kcal/mol   ΔE -5.7 kcal/mol  (addition)